Isomers by computed energy, kcal/mol (gas phase, no zero-point energy; best shapes found; ±0.8 kcal/mol)

| isomer | energy |
|---|---|
| C=C(CN)C(Br)(Br)C/C=N/N | 0 |
| C=C(CN)C(Br)(Br)/C=C/NN | 9 |
| C=C(CN)C(Br)(Br)C/C=[NH+]/[NH-] | 21 |